Isomers, calculated energies in kJ/mol (gas phase, no zero-point energy; best shapes found; from a machine-learned potential)

| isomer | energy |
|---|---|
| C=C(OC)C1(C#N)CCCN1 | 0 |
| C=NC(C#N)(CC)C(=C)OC | 51 ± 3 |
| C=C(OC)/C(C#N)=N\CCC | 55 ± 3 |

| isomer | energy |
|---|---|
| CCC(C)CC#N | 0 |
| CC1CCC(=N)C1 | 9 ± 2 |
| CC[C@H]1C[C@H]1C=N | 115 ± 2 |
| CCC(C)C=C=N | 116 ± 2 |
| CCC(C)C#CN | 163 ± 2 |

| isomer | energy |
|---|---|
| C/N=C/SC | 0 |
| C/N=C/CS | 11 ± 2 |
| C=C(S)NC | 15 ± 1 |
| CNC1CS1 | 18 ± 1 |
| CN/C=C/S | 22 ± 1 |
| CNCC=S | 47 ± 1 |

| isomer | energy |
|---|---|
| C=CCCC#N | 0 |
| C1=NC[C@H]2C[C@@H]12 | 48 ± 2 |
| [C-]#[N+]CCC=C | 95 ± 2 |
| C=CCC1C=N1 | 187 ± 2 |
| C1[C@@H]2C[C@@H]3[C@H]1N23 | 189 ± 2 |
| C=CCN1C=C1 | 351 ± 2 |

| isomer | energy |
|---|---|
| CC1=C(C(=O)S)CC=C1 | 0 |
| C[C@]12C=CC[C@@]1(C=O)S2 | 51 ± 3 |
| C[C@]12S[C@H]1CCC2=C=O | 60 ± 3 |
| CC1(S)C=CCC1=C=O | 85 ± 3 |
| C[C@]1([S-])C=CC[C@@H]1C#[O+] | 237 ± 9 |
| CC(=S)/C=C\CC#CO | 272 ± 3 |

| isomer | energy |
|---|---|
| N#CCC(N)=O | 0 |
| [C-]#[N+]CC(N)=O | 97 ± 2 |
| NC(=O)C1C=N1 | 175 ± 2 |
| N=C(O)C1C=N1 | 225 ± 2 |
| O=C1N[C@H]2N[C@@H]12 | 234 ± 2 |
| N=CC1OC1=N | 248 ± 2 |
| N/C(O)=C1C=N/1 | 346 ± 2 |